Lowest calculated barriers found (gas phase, no zero-point energy; products apart; closed-shell steps only; machine-learned potential)

C[C@@H]1C[C@@]1(C)CCOCN
1. C=C(C)C(C)CCOCN; Ea = 69.0 ± 2.1 kcal/mol   ΔE -6.2 ± 0.7 kcal/mol
2. C[C@@H]1C[C@@]1(C)[C@H](C)OCN; Ea = 132.6 ± 0.8 kcal/mol   ΔE -3.8 ± 0.7 kcal/mol

C[C@@H]1CN=C[C@](Cl)(C#N)O1
1. CC1C=NC=C(C#N)O1.Cl; Ea = 45.3 ± 0.7 kcal/mol   ΔE 9.6 ± 0.7 kcal/mol
2. C#N.CC1C=NC=C(Cl)O1; Ea = 63.9 ± 0.7 kcal/mol   ΔE 20.1 ± 0.7 kcal/mol
3. CC1CN=C=C(C#N)O1.Cl; Ea = 64.6 ± 2.1 kcal/mol   ΔE 52.9 ± 0.7 kcal/mol
4. C=CC/N=C\C(O)(Cl)C#N; Ea = 70.0 ± 0.7 kcal/mol   ΔE 22.2 ± 0.7 kcal/mol
5. C/C=C/N=C\C(O)(Cl)C#N; Ea = 71.0 ± 0.7 kcal/mol   ΔE 14.3 ± 0.7 kcal/mol
6. [C-]#[N+]C[C@@H](C)O[C@@H](Cl)C#N; Ea = 76.3 ± 0.7 kcal/mol   ΔE 19.0 ± 0.7 kcal/mol
7. C=COC(Cl)(C#N)CN=C; Ea = 80.8 ± 0.7 kcal/mol   ΔE 28.3 ± 0.7 kcal/mol
8. C[C@H]1O[C@]2(Cl)C=N[C@H]1C2=N; Ea = 94.7 ± 0.8 kcal/mol   ΔE 9.4 ± 0.7 kcal/mol